Substituent effects on [R]C1=CC1 with cyanomethanide, calculated (gas phase, electronic energies; relative to the pair in contact; lowest routes found; machine-learned potential)

R = chloromethyl: ClCC1=CC1.[CH2-]C#N → [CH-]=C(CCl)CCC#N

| R | barrier (kJ/mol) | reaction energy (kJ/mol) |
|---|---|---|
| fluoro | 97 ± 2 | -196 ± 2 |
| propargyl | 104 ± 3 | -127 ± 3 |
| 2-thienyl | 121 ± 3 | -122 ± 3 |
| methoxy | 125 ± 3 | -128 ± 2 |
| methoxymethyl | 143 ± 3 | -112 ± 3 |
| methylthio | 147 ± 2 | -135 ± 2 |
| chloromethyl | 152 ± 2 | -142 ± 2 |
| cyclobutyl | 168 ± 9 | -110 ± 3 |
| isopropenyl | 175 ± 3 | -114 ± 3 |